Computed reactant, transition state and product (electronic energies, gas phase; ±0.5 kcal/mol)

COC[O+]1CC1COC(=O)OC → C=O.COC(=O)OCC1C[O+]1C (loss of formaldehyde)

Reactant (Å):
C -0.92 0.93 -0.90
O -0.77 -0.32 -0.25
C -1.24 -1.37 -0.97
O -1.77 -1.26 -2.04
O -0.99 -2.47 -0.29
C -1.47 -3.68 -0.92
C -0.78 1.97 0.16
C 0.03 3.17 -0.06
O 0.56 2.10 0.81
H -1.91 1.02 -1.36
H -0.18 1.04 -1.70
H -2.55 -3.64 -1.02
H -1.01 -3.79 -1.89
H -1.17 -4.48 -0.25
H -1.54 1.98 0.93
H -0.16 4.07 0.50
H 0.56 3.27 -0.99
C 1.90 1.22 0.39
O 2.38 0.74 1.50
C 1.77 -0.48 1.99
H 1.49 0.51 -0.32
H 2.52 2.02 -0.01
H 0.85 -0.24 2.50
H 2.49 -0.91 2.67
H 1.57 -1.16 1.16

Transition state (Å), 56.3 kcal/mol above it:
C -1.26 0.63 -0.92
O -0.96 -0.66 -0.37
C -1.24 -1.69 -1.20
O -1.69 -1.56 -2.31
O -0.92 -2.80 -0.58
C -1.19 -4.00 -1.33
C -0.96 1.55 0.21
C -0.27 2.83 0.10
O 0.45 1.62 0.50
H -2.31 0.68 -1.22
H -0.63 0.83 -1.79
H -2.24 -4.05 -1.59
H -0.59 -4.01 -2.24
H -0.91 -4.82 -0.68
H -1.57 1.40 1.10
H -0.40 3.56 0.88
H 0.05 3.19 -0.87
C 3.29 1.32 0.51
O 2.79 1.49 1.61
C 0.83 0.61 2.36
H 2.74 0.86 -0.31
H 4.32 1.65 0.33
H 0.18 1.38 2.74
H 1.71 0.40 2.94
H 0.43 -0.16 1.72

Product (Å), at 4.7 kcal/mol:
C -0.69 0.29 -0.18
O -0.87 -1.03 0.30
C -1.11 -1.92 -0.70
O -1.17 -1.61 -1.86
O -1.24 -3.11 -0.16
C -1.51 -4.16 -1.12
C -0.50 1.12 1.04
C 0.32 2.32 1.05
O 0.90 1.05 1.58
H -1.56 0.65 -0.72
H 0.18 0.37 -0.84
H -2.46 -3.96 -1.61
H -0.71 -4.20 -1.85
H -1.55 -5.07 -0.54
H -1.22 0.98 1.84
H 0.17 3.06 1.83
H 0.85 2.62 0.15
C 1.88 2.33 -2.94
O 1.41 2.19 -1.84
C 1.05 0.91 3.04
H 1.63 1.64 -3.76
H 2.56 3.16 -3.17
H 0.27 1.48 3.54
H 2.04 1.29 3.27
H 0.96 -0.15 3.24

Changing bonds at start, saddle and product (Å; atoms numbered as listed): O9–C18 1.66, 2.86, 4.81; O19–C20 1.45, 2.27, 5.05; O9–C20 3.09, 2.15, 1.47


CC1(CS)CCC1 → C=C.C=C(C)CS (retro-[2+2] cycloaddition)

Reactant (Å):
C 1.06 -0.40 1.12
C -0.04 0.07 0.19
C -1.34 0.34 0.92
S -2.14 -1.12 1.63
C 0.44 1.24 -0.73
C 0.76 0.20 -1.82
C -0.13 -0.82 -1.08
H 2.00 -0.52 0.58
H 0.81 -1.36 1.57
H 1.23 0.33 1.92
H -1.19 1.09 1.70
H -2.08 0.74 0.22
H -1.29 -1.30 2.64
H -0.39 1.88 -1.01
H 1.26 1.85 -0.35
H 1.81 -0.10 -1.81
H 0.48 0.46 -2.84
H 0.23 -1.84 -0.99
H -1.15 -0.83 -1.48

Transition state (Å), 67.4 kcal/mol above it:
C 1.39 -0.14 1.37
C 0.19 0.31 0.61
C -1.15 0.30 1.25
S -1.64 -1.26 2.07
C 0.36 0.97 -0.72
C 0.50 -0.03 -1.89
C -0.74 -0.82 -2.13
H 2.25 -0.27 0.71
H 1.21 -1.09 1.88
H 1.67 0.59 2.13
H -1.25 1.09 2.00
H -1.93 0.48 0.51
H -0.94 -1.08 3.19
H -0.49 1.63 -0.93
H 1.26 1.60 -0.71
H 1.34 -0.70 -1.71
H 0.75 0.55 -2.79
H -0.72 -1.89 -2.25
H -1.69 -0.31 -2.23

Product (Å), at 20.0 kcal/mol:
C 1.70 0.83 1.94
C 0.70 0.92 0.83
C -0.61 0.23 1.05
S -0.50 -1.58 1.19
C 0.94 1.58 -0.30
C -0.61 -1.08 -2.47
C -1.87 -1.44 -2.21
H 2.59 1.41 1.71
H 2.00 -0.20 2.11
H 1.28 1.21 2.87
H -1.11 0.60 1.94
H -1.27 0.40 0.20
H 0.00 -1.63 2.43
H 0.20 1.62 -1.09
H 1.88 2.09 -0.47
H 0.19 -1.31 -1.79
H -0.36 -0.55 -3.38
H -2.12 -1.97 -1.30
H -2.68 -1.21 -2.89

Changing bonds at start, saddle and product (Å; atoms numbered as listed): C2–C7 1.55, 3.10, 4.62; C5–C6 1.54, 1.54, 3.77